Computed barriers and reaction energies (electronic energies, gas phase; products apart)

C[C@H]1[C@:2](N)([S:1]C)[C@@H:3]1[OH:4]>>CC([C-:2](N)[SH+:1]C)[CH:3]=[O:4]
broken C2-C3, O4-H5; formed S1-H5
energy change 42.5 ± 0.6 kcal/mol, barrier 54.3 ± 0.6 kcal/mol

C[C@@H]1[C@@H](O)[C@:2]1([S:1]C)[NH2:3]>>C[C@@H]1[C@@H](O)[C:2]1=[NH:3].C[SH:1]
broken S1-C2, N3-H4; formed S1-H4
energy change 35.8 ± 0.6 kcal/mol, barrier 57.3 ± 0.6 kcal/mol

CS[C@@]1(N)[C@H:1](C)[C@H:2]1[OH:3]>>CSC(N)([CH2:1]C)[CH:2]=[O:3]
broken C1-C2, O3-H4; formed C1-H4
energy change -17.4 ± 0.6 kcal/mol, barrier 73.3 ± 0.6 kcal/mol

CS[C@@]1(N)[C@H:1](C)[C@H:2]1[OH:3]>>CSC1(N)[C:1](C)=[CH:2]1.[OH2:3]
broken C1-H4, C2-O3; formed O3-H4
energy change 33.0 ± 0.6 kcal/mol, barrier 78.8 ± 0.6 kcal/mol

---

C=N[C:1]1(C(=O)F)C=C[C][NH:2]1>>C=N/[C:1](=C/C=C=[NH:2])C(=O)F
broken C1-N2
energy change -22.1 ± 0.7 kcal/mol, barrier 20.4 ± 0.8 kcal/mol

O=C(F)[C:3]1([N:2]=[CH2:1])C=C[C:4]N1>>O=C(F)[c:3]1cc[cH:4][nH]1.[CH:1]#[N:2]
broken C1-H5, N2-C3; formed C4-H5
energy change -61.3 ± 0.7 kcal/mol, barrier 33.0 ± 0.7 kcal/mol

C=NC1(C(=O)F)C=C[C:2][NH:1]1>>C=NC1(C(=O)F)C=C[CH:2]=[N:1]1
broken N1-H3; formed C2-H3
energy change -35.9 ± 0.7 kcal/mol, barrier 44.2 ± 0.7 kcal/mol

---

C[CH:2]1[BH2-:1][N+:4](C)(C)[O:3]1>>C[CH:2]=[O:3].C[N:4](C)[BH2:1]
broken B1-C2, O3-N4
energy change -40.5 ± 0.5 kcal/mol, barrier 37.6 ± 2.1 kcal/mol

CC1[BH2-][N+:2](C)([CH3:3])[O:1]1>>CC([BH2-][N+:2](C)=[CH2:3])[OH:1]
broken O1-N2, C3-H4; formed O1-H4
energy change -29.7 ± 0.5 kcal/mol, barrier 63.6 ± 0.5 kcal/mol

---

CC[C:2](C#[CH:1])(CCl)[CH2:3][NH2:4]>>CC[C:2](=C=[CH2:1])CCl.[CH2:3]=[NH:4]
broken C2-C3, N4-H5; formed C1-H5
energy change 20.6 ± 0.6 kcal/mol, barrier 49.5 ± 0.6 kcal/mol

NC[C:2](C#[CH:1])(CCl)[CH2:3][CH3:4]>>NC[C:2](=C=[CH2:1])CCl.[CH2:3]=[CH2:4]
broken C2-C3, C4-H5; formed C1-H5
energy change 24.8 ± 0.6 kcal/mol, barrier 58.2 ± 0.6 kcal/mol

CCC(CCl)(C[NH2:3])[C:2]#[CH:1]>>CCC1(CCl)C[NH:3][CH:1]=[CH:2]1
broken N3-H4; formed C1-N3, C2-H4
energy change -27.8 ± 0.6 kcal/mol, barrier 82.9 ± 0.7 kcal/mol

C#C[C:1](CC)(CCl)[CH2:2][NH2:3]>>C#C[CH:1](CC)CCl.[CH2:2]=[NH:3]
broken C1-C2, N3-H4; formed C1-H4
energy change 22.7 ± 0.6 kcal/mol, barrier 102.6 ± 0.7 kcal/mol